Calculated relative energies of isomers, kJ/mol (gas phase, electronic energies; best shapes found)

isomer,energy
C=C([O-])Cc1ccc(C)cc1,0
C=C(O)[CH-]c1ccc(C)cc1,65 ± 2
C=C(O)Cc1c[c-]c(C)cc1,165 ± 2
[CH-]=C(O)Cc1ccc(C)cc1,177 ± 2

---

isomer,energy
C=C1C[C@H]2[C@H](C)[C@H]2O1,0
C#CCCC(C)C=O,33 ± 1
C#CCC(C=O)CC,40 ± 1
C=C1C[C@@H]2[C@H](O)[C@]12C,69 ± 1
C#CC[C@H]1[C@H](C)[C@H]1O,109 ± 1

---

isomer,energy
C[C@@H]1[C@@H](C)CCN[C@H]1N,0
C[C@@H](C=N)[C@@H](C)CCN,67 ± 3
C=N[C@@H](N)[C@H](C)C(C)C,81 ± 3

---

isomer,energy
CC(=O)/C=C1\C=CCO1,0
CC(O)=C=C1C=CCO1,132 ± 2
CC(=O)C#C/C=C\CO,153 ± 2
CC(=O)C1=C2OCCC21,270 ± 2

---

isomer,energy
C=C(C)C(N)[SiH2]F,0
C/C(C[SiH3])=C(/N)F,177 ± 2
C=C(C)C(N)(F)[SiH3],192 ± 2
CC1(C)[SiH2]C1(N)F,245 ± 2

---

isomer,energy
CC(=O)C/C=C(/C)[O-],0
C=C([O-])C/C=C(/C)O,21 ± 1
C/C(O)=C/C=C(\C)[O-],46 ± 1
C=C([O-])[C@H]1C[C@]1(C)O,118 ± 1
[CH2-]/C(O)=C/CC(C)=O,143 ± 1
[CH2-]/C=C(/C)OC(C)=O,145 ± 1
CC(=O)C/[C-]=C(/C)O,185 ± 1

---

isomer,energy
CC1(C#N)C=NCC1,0
[C-]#[N+]CCC(C)C#N,62 ± 2
CC1(C#N)C=[NH+][CH-]C1,149 ± 2

---

isomer,energy
C=CC(=C/C)/N=C\C,0
C=C/C(=C/CC)N=C,22 ± 2
C=CC(C=C)=NCC,24 ± 2
C=C=C(C=C)NCC,83 ± 2

---

isomer,energy
CC(=O)N/C=C(\[O-])CN,0
C/C([O-])=N/C=C(\O)CN,8 ± 3
CC(=O)O/C(=C\[NH-])CN,133 ± 3
CC([O-])/N=C/C(=O)CN,135 ± 3
CC(=O)N/C=C(\O)[CH-]N,165 ± 3

---

isomer,energy
C/C=N/C(C)=C/N,0
CC1=N[C@H](C)[C@H]1N,19 ± 2
C=CN/C(C)=C/N,26 ± 2
C=C/N=C(/C)CN,27 ± 2
C/C=N/C1(C)CN1,51 ± 2
C=C(C=[NH2+])[N-]CC,132 ± 9